Computed reactions, easiest found (gas phase, electronic energies; closed-shell steps only; machine-learned potential, ±4 kJ/mol)

Start: NCC(=O)CCC(=O)c1ccccc1

| product | barrier (kJ/mol) | reaction energy (kJ/mol) |
|---|---|---|
| NCC1=CCC(=O)[C@@H]2C=CC=C[C@H]2O1 | 303 | 171 |